Computed reactions, easiest found (gas phase, no zero-point energy; relative to separate molecules; machine-learned potential, ±0.8 kcal/mol)

From CC(=O)O.O=C1C=C(O)C(=O)N1

| product | barrier (kcal/mol) | reaction energy (kcal/mol) |
|---|---|---|
| CC(O)(O)C1C(=O)NC(=O)C1=O | 26 | -2 |
| CC(=O)OC1(O)CC(=O)NC1=O | 34 | -13 |